Computed barriers for different R in [R]c1ccc[nH]1 with phosphaethene (addition) (electronic energies, gas phase; relative to separate molecules; lowest routes found; from a machine-learned potential, ±3 kJ/mol)

R = methyl: C=P.Cc1ccc[nH]1 → CPC1C=CN=C1C

R,barrier / kJ/mol,reaction energy / kJ/mol
allyl,129,-68
vinyl,119,-69
carboxymethyl,135,-66
methyl,123,-73
cyano,136,-47
methylsulfinyl,122,-55
2-hydroxyethyl,134,-81
acetyl,146,-41
hydroxymethyl,133,-74
ethyl,123,-75